Calculated reactions (gas phase, electronic energies; relative to separate molecules; products apart, ions in contact)

N[N:1]1CNC[CH:2]1[OH:3]>>N[NH:1]CNC[CH:2]=[O:3]
broken N1–C2, O3–H4; formed N1–H4
barrier 156 ± 2 kJ/mol   reaction energy 33 ± 2 kJ/mol

NN1CN[CH2:1][CH:2]1[OH:3]>>NN(CN[CH3:1])[CH:2]=[O:3]
broken C1–C2, O3–H4; formed C1–H4
barrier 325 ± 2 kJ/mol   reaction energy -33 ± 2 kJ/mol

C/[CH:1]=C/[S:2][CH2:3][SH:4]>>C[CH2:1]C=[S:2].[CH2:3]=[S:4]
broken S2–C3, S4–H5; formed C1–H5
barrier 151 ± 2 kJ/mol   reaction energy 104 ± 2 kJ/mol

C/C=C/[S:1][CH2:2][SH:3]>>C/C=C/[SH:1].[CH2:2]=[S:3]
broken S1–C2, S3–H4; formed S1–H4
barrier 181 ± 2 kJ/mol   reaction energy 108 ± 2 kJ/mol

C/C=C(/OC)[SH:1].OCN=C=[C:2]=S>>C/C=C(/OC)[S-:1].OC[N+]#C[CH:2]=S
broken S1–H3; formed H3–C2
barrier 81 ± 9 kJ/mol   reaction energy -8 ± 9 kJ/mol

C[C:3]1([CH3:4])CC[CH:2]1N=[CH2:1]>>C[C:3](CC/[CH:2]=N\[CH3:1])=[CH2:4]
broken C2–C3, C4–H5; formed C1–H5
barrier 187 ± 2 kJ/mol   reaction energy -1 ± 2 kJ/mol

C[C:3]1([CH3:4])CC[CH:2]1N=[CH2:1]>>C[C:3](CC/[CH:2]=N/[CH3:1])=[CH2:4]
broken C2–C3, C4–H5; formed C1–H5
barrier 218 ± 2 kJ/mol   reaction energy -19 ± 2 kJ/mol

CC1(C)C[CH2:3][CH:2]1N=[CH2:1]>>CC1(C)C[CH2:3][CH2:1]N=[CH:2]1
broken C2–C3; formed C1–C3
barrier 267 ± 9 kJ/mol   reaction energy -101 ± 2 kJ/mol

C=[N:1][CH:2]1C(C)(C)[CH2:4][CH2:3]1>>C=[N:1][CH2:3][CH:2]1C(C)(C)[CH2:4]1
broken N1–C2, C3–C4; formed N1–C3, C2–C4
barrier 439 ± 2 kJ/mol   reaction energy 22 ± 2 kJ/mol

CCC(C)[CH2:1][O:2][CH2:3]C=[NH:4]>>C(=[CH2:3])[NH2:4].CCC(C)[CH:1]=[O:2]
broken C1–H5, O2–C3; formed N4–H5
barrier 215 ± 3 kJ/mol   reaction energy 15 ± 3 kJ/mol

CCC(C)CO[CH2:1]C=[NH:2]>>CCC(C)CO/[CH:1]=C/[NH2:2]
broken C1–H3; formed N2–H3
barrier 285 ± 3 kJ/mol   reaction energy 5 ± 3 kJ/mol

CC[CH:1]([CH3:2])[CH2:3][O:4]CC=N>>CC[CH:1]([CH2:3][CH3:2])[O:4]CC=N
broken C1–C2, C3–O4; formed C1–O4, C2–C3
barrier 427 ± 3 kJ/mol   reaction energy -11 ± 3 kJ/mol

CC[C:1](CC)([CH3:2])[CH2:3]N=[NH:4]>>CC[C:1](CC)=[CH2:2].N(=[CH2:3])[NH2:4]
broken C1–C3, C2–H5; formed N4–H5
barrier 212 ± 3 kJ/mol   reaction energy 87 ± 3 kJ/mol

CC[C:1](CC)([CH3:2])[CH2:3][N:4]=[NH:5]>>CC[C:1](CC)=[CH2:3].[CH4:2].[N:4]#[N:5]
broken C1–C2, C3–N4, N5–H6; formed C2–H6
barrier 299 ± 3 kJ/mol   reaction energy -144 ± 3 kJ/mol

CC[C:1](C)(CC)[CH2:2]N=[NH:3]>>CC[CH:1](C)CC.[N+](=[CH2:2])=[N-:3]
broken C1–C2, N3–H4; formed C1–H4
barrier 340 ± 3 kJ/mol   reaction energy 74 ± 3 kJ/mol

CC[C:2](CN=N)([CH2:1]C)[CH3:3]>>CC[C:2](CN=N)=[CH2:3].C[CH3:1]
broken C1–C2, C3–H4; formed C1–H4
barrier 494 ± 3 kJ/mol   reaction energy 94 ± 3 kJ/mol